Calculated barriers (electronic energies, gas phase; closed-shell steps only; from a machine-learned potential, ±0.5 kcal/mol)

reactant: CC(C)(C)[Br+]C[Si](C)(C)Cl
product: C[Br+]C(C)(C)C[Si](C)(C)Cl
barrier: 98.5 kcal/mol

reactant: CCN(N)CCBr
product: CCN(N)C(C)Br
barrier: 48.1 kcal/mol

reactant: CCN(N)CCBr
product: Br.C=CN(N)CC
barrier: 56.7 kcal/mol

reactant: CCN(N)CCBr
product: C=CN([NH3+])CC.[Br-]
barrier: 63.1 kcal/mol

reactant: CCN(N)CCBr
product: CC/N=C/CBr.N
barrier: 64.7 kcal/mol

reactant: CCN(N)CCBr
product: C[CH-][NH+](N)CCBr
barrier: 84.1 kcal/mol